Addition, calculated reaction energy (electronic energies, gas phase; relative to separate molecules; closed-shell steps only; from a machine-learned potential)

(reaction energy; kcal/mol)
- CS/C(C)=C\O.F[C@H]1C[C@@H]1CP → CS[C@](C)(CO)[C@@H](P)[C@H]1C[C@@H]1F: -12.7 ± 0.8
- C[C@]12PN1[C@H]2Br.O=CC1=CC1O → C[C@@]12[C@H](Br)N1P2[C@H](O)C1=C[C@@H]1O: -8.8 ± 0.8
- BrC1=NOC2=C1S2.CC/C(O)=N\N → CC[C@](O)(N=N)[C@@]12ON=C(Br)[C@@H]1S2: -73.5 ± 0.9
- FC1=NC(F)C1.OC1CC=C1F → OC1=C(F)[C@H]([C@]2(F)C[C@H](F)N2)C1: -30.2 ± 0.8
- C=CC(C)(S)Cl.CCC(Cl)=C=O → C/C=C(/Cl)C(=O)[C@H](C)[C@@](C)(S)Cl: -36.3 ± 0.8
- C/C(BN)=C/N.O=CC(=S)N=O → C/C(BNS/C(=C\O)N=O)=C/N: -17.9 ± 2.2
- O/N=C/CSS.SC1=CC=C=N1 → O[N-][C@H](CSS)[C@@]1(S)C=CC#[N+]1: -6.0 ± 2.2
- C#CC1CP1.OCC(O)CO → C=C(OC[C@H](O)CO)[C@@H]1CP1: -32.4 ± 0.8
- C=NCC(C)C.N#CN1CSC1 → CC(C)/C=N/CC(=N)N1CSC1: -25.8 ± 0.8
- C=C(C)OPC.C=C1CNP1 → C=C(CCC1CNP1)OPC: -24.0 ± 0.8
- C#CC1CP1.OCC(O)CO → OC[C@H](O)CO/C=C/[C@@H]1CP1: -31.3 ± 0.8